Easiest reactions found, calculated (gas phase, electronic energies; products apart; ±2 kJ/mol)

# CC(=N)C1(C)OC1=O

| product | barrier (kJ/mol) | reaction energy (kJ/mol) | kind |
|---|---|---|---|
| CC(=N)C(C)=O.[C-]#[O+] | 126 | -57 | retro-[2+1] cycloaddition |
| C=C(C(C)=N)C(=O)O | 186 | -92 |  |
| C=C(O)C(C)=N.[C-]#[O+] | 340 | -35 | loss of carbon monoxide |